[3,3] sigmatropic shift: 10 computed examples (gas phase, no zero-point energy; closed-shell steps only; ±0.6 kcal/mol)

(barrier, reaction energy; kcal/mol)
C=C=C(Cl)SCN=C → C=NCC(=C)C(=S)Cl: 17.1, -22.7
C#CC(N)(N)CC=C → C=CCC=C=C(N)N: 33.3, -5.5
C=C(N)SCC(=O)Cl → C=C(Cl)OCC(N)=S: 42.7, 9.6
C=C1CCC(C=O)S1 → S=C1CCC=COC1: 43.8, 17.2
CC#CCC(N)([SiH3])C#N → C=C=C(C)N=C=C(N)[SiH3]: 49.7, 28.4
C=CCC(N)(C#N)C(C)(C)C → C=CCN=C=C(N)C(C)(C)C: 50.8, 32.5
CC(N)(C#N)Oc1ccccc1 → CC(N)=C=NC1C=CC=CC1=O: 53.9, 44.9
C=CCC(N)(O)C#N → C=CCN=C=C(N)O: 55.9, 39.5
C#CC(N)(C#N)CS(C)=O → [CH2-][S+](C)OC=C=C(N)C#N: 58.8, 22.0
CS(=O)(=O)C(N)(C#N)Cc1ccc(Cl)cc1 → C=C1C=CC(Cl)=CC1OS(C)(=O)=C(N)C#N: 87.0, 77.8